Lowest calculated barriers found (gas phase, electronic energies; from a machine-learned potential, ±0.6 kcal/mol)

CCB1[C@@H](OC)O[C@H]1C

| product | barrier (kcal/mol) | reaction energy (kcal/mol) | kind |
|---|---|---|---|
| C=COC(BCC)OC | 24.6 | 4.5 |  |